Computed reactant, transition state and product (gas phase, electronic energies; machine-learned potential, ±0.6 kcal/mol)

CC(=O)NC1CO1.[NH4+] → CC(=O)/[NH+]=C/CO.N

19
reactant, positions in Å
C 2.862 0.248 -0.324
C 1.429 -0.135 -0.143
O 0.825 -0.817 -0.974
N 0.801 0.322 0.965
C -0.532 -0.063 1.249
C -1.445 0.866 1.901
O -1.560 0.588 0.494
H 3.371 0.405 0.623
H 3.361 -0.531 -0.891
H 2.905 1.171 -0.902
H 1.302 0.900 1.616
H -0.679 -1.130 1.349
H -2.246 0.480 2.512
H -1.100 1.867 2.123
N -1.662 -0.764 -1.888
H -1.691 -0.235 -2.754
H -2.160 -0.258 -1.151
H -0.664 -0.853 -1.548
H -2.079 -1.676 -2.039

19
transition state, 17.0 kcal/mol above the reactant
C 3.363 0.223 -0.063
C 1.978 -0.327 -0.045
O 1.569 -1.261 -0.678
N 1.074 0.367 0.820
C -0.194 -0.042 0.886
C -1.308 0.733 1.394
O -1.328 0.881 -0.043
H 3.759 0.301 0.948
H 3.993 -0.426 -0.661
H 3.353 1.222 -0.501
H 1.357 1.234 1.251
H -0.362 -1.059 0.567
H -2.150 0.197 1.813
H -1.102 1.677 1.884
N -2.627 -0.711 -1.491
H -3.049 -0.156 -2.228
H -1.962 0.154 -0.599
H -1.965 -1.336 -1.939
H -3.362 -1.286 -1.096

19
product, 12.0 kcal/mol relative to the reactant
C 3.853 0.142 0.220
C 2.575 -0.588 0.023
O 2.368 -1.634 -0.493
N 1.393 0.147 0.580
C 0.201 -0.323 0.481
C -1.013 0.462 0.832
O -1.410 0.855 -0.453
H 4.041 0.271 1.286
H 4.660 -0.424 -0.230
H 3.791 1.130 -0.236
H 1.537 1.051 1.016
H 0.109 -1.284 -0.015
H -1.743 -0.167 1.343
H -0.777 1.323 1.458
N -3.804 -0.174 -1.123
H -4.264 0.577 -1.625
H -2.291 0.431 -0.682
H -3.745 -0.951 -1.770
H -4.444 -0.457 -0.392

Bond lengths, start to saddle to product (Å; atoms in order): C5-O7 1.43, 1.73, 2.20; N15-H17 1.02, 1.41, 1.69; O7-H17 1.94, 1.11, 1.00